Easiest reactions found, calculated (gas phase, electronic energies; reactants and products apart; ±2 kJ/mol)

product, reaction energy, barrier (kJ/mol)

CC1(O)CC(=N)C1
C=C(N)CC(C)=O	-66	150
C=C(N)CC(=C)O	-20	215
C=C(C)O.C=C=N	+106	220
CC1=CC(=N)C1.O	+61	273
CC(=N)CC(C)=O	-77	309
C=C1CC(=N)C1.O	+78	313
CC(C)(O)CC#N	-101	350
C.N=C1CC(=O)C1	+47	376

---

C1=CC2(CN2)O1.S=C1C/C1=C/Br
Br[C@H]1C2=C(C2)S[C@H]2O[C@]3(CN3)[C@@H]12	-170	76
Br/C=C1/C[C@H]1SN1C[C@@]12C=CO2	-72	173
BrCC1=C(S[C@H]2N[C@]23C=CO3)C1	-86	218